Isomers by computed energy, kJ/mol (gas phase, no zero-point energy; best shapes found; machine-learned potential)

O=C(O)COc1ccccc1 < O=C1COC2(C=CC=CC2)O1 < O=C1CO[C@H]2C=CC=C[C@@H]2O1 < C=C(O)OC1C=CC=CC1=O < O[C@]12COC3=C[C@H](C=C[C@H]31)O2
0, 87 ± 2, 128 ± 2, 188 ± 2, 305 ± 2

---

CC#CCCC=O < CC=C=C/C=C\O < C=CC=C=C(C)O < CC#C/C=C/CO < C=CC(O)C#CC < CC#C[C@H]1C[C@@H]1O < C=C=C=CCCO < CC=C=CC1CO1
0, 20 ± 1, 29 ± 1, 41 ± 1, 58 ± 1, 74 ± 1, 89 ± 1, 101 ± 1

---

[SiH3]OC1=CSCC1 < O=C1CCSC1[SiH3] < OC1=C([SiH3])SCC1 < OC1=CCSC1[SiH3] < O=CCCSC=[SiH2] < [OH+]=C1CCSC1[SiH2-]
0, 37 ± 2, 68 ± 2, 85 ± 2, 220 ± 2, 227 ± 2

---

CC1=NC(C)C(N)=C1F < C=C[C@]1(N)N=C(C)[C@H]1F < C=CN1C(N)=C(F)C1C < CC1=C(F)[C@]2(N)[C@H](C)N12
0, 122 ± 3, 184 ± 3, 232 ± 3